Computed barriers and reaction energies (electronic energies, gas phase; relative to separate molecules; ±4 kJ/mol)

reactant: C=C[CH:4]=[CH2:3].CS(=O)(=O)CC(=O)OC(=[O:1])[CH3:2]
product: C=C[CH:4]([O:1]C(OC(=O)CS(C)(=O)=O)=[CH2:2])[CH3:3]
bonds: broken C2–H5; formed O1–C4, H5–C3
barrier: 170 kJ/mol
reaction energy: 24 kJ/mol

reactant: C(C=[CH2:4])=[CH2:3].CC(=O)OC(=O)C[S:1](C)(=O)=[O:2]
product: CC(=O)OC(=O)C[S:1]1(C)(=O)[O:2][CH2:4]C=C[CH2:3]1
bonds: formed S1–C3, O2–C4
barrier: 312 kJ/mol
reaction energy: 187 kJ/mol

---

reactant: CO/[CH:4]=C/C=[CH2:3].CO[C:1](CF)=[O:2]
product: CO[C@:1]1(CF)[O:2][C@@H:4](OC)C=C[CH2:3]1
bonds: formed C1–C3, O2–C4
barrier: 125 kJ/mol
reaction energy: -43 kJ/mol

reactant: CO/[CH:4]=C/C=[CH2:3].CO[C:1](CF)=[O:2]
product: CO[C@@:1]1(CF)[O:2][CH2:3]C=C[C@H:4]1OC
bonds: formed C1–C4, O2–C3
barrier: 173 kJ/mol
reaction energy: -8 kJ/mol

reactant: CO/[CH:3]=C/C=[CH2:2].COC(=O)[CH2:1]F
product: COC(=O)[C@@H:1](F)[C@H:3](/C=C\[CH3:2])OC
bonds: broken C1–H4; formed C1–C3, H4–C2
barrier: 189 kJ/mol
reaction energy: -84 kJ/mol

reactant: C=C/[CH:2]=C/[O:3]C.O=C(CF)O[CH3:1]
product: C=C[CH:2]([CH-][OH+:3]C)[CH2:1]OC(=O)CF
bonds: broken C1–H4; formed C1–C2, H4–O3
barrier: 398 kJ/mol
reaction energy: 239 kJ/mol

---

reactant: CC([O:2][C:1](=O)Cc1ccncc1)=[O:3].[N+](#[CH:4])[O-:5]
product: CC(=[O:2])[O:3]/[CH:4]=N\[O:5][C:1](=O)Cc1ccncc1
bonds: broken C1–O2; formed C1–O5, O3–C4
barrier: 112 kJ/mol
reaction energy: -120 kJ/mol